C#CCCS with 9 partners: lowest calculated barriers found (gas phase, no zero-point energy; relative to separate molecules)

ozone: SCCC1=COOO1, barrier 37 ± 3 kJ/mol, ΔE -263 ± 2 kJ/mol
1,3-butadiene: SCCC1=CCC=CC1, barrier 103 ± 3 kJ/mol, ΔE -242 ± 3 kJ/mol
vinyl alcohol: C=C(CC=O)CCS, barrier 117 ± 2 kJ/mol, ΔE -183 ± 2 kJ/mol
imidazole: SCCC1=C[C@@H]2N=C[C@H]1N2, barrier 134 ± 3 kJ/mol, ΔE -26 ± 3 kJ/mol
hydroxylamine: [CH-]=C(CCS)[NH2+]O, barrier 139 ± 2 kJ/mol, ΔE 118 ± 2 kJ/mol
aniline: NC1=C[C@@H]2C=C[C@H]1C=C2CCS, barrier 170 ± 4 kJ/mol, ΔE -20 ± 4 kJ/mol
ethanol: C=C(CCS)OCC, barrier 199 ± 2 kJ/mol, ΔE -147 ± 2 kJ/mol
phosphine: C=C(P)CCS, barrier 203 ± 2 kJ/mol, ΔE -153 ± 2 kJ/mol
methanethiol: C=C(CCS)SC, barrier 219 ± 9 kJ/mol, ΔE -158 ± 2 kJ/mol